Isomers by computed energy, kcal/mol (electronic energies, gas phase; best shapes found; ±0.6 kcal/mol)

CC(=O)OC(=O)Cc1ccco1  0.0
CC(=O)O/C(O)=C\c1ccco1  14.5
C=C1C=CC(C(=O)OC(C)=O)O1  16.8
C=C(O)OC(=O)Cc1ccco1  19.6
CC(=O)OC(=O)C=C=C/C=C\O  35.3
CC(=O)O[C@@H]1C=C2OC=C[C@@H]2O1  38.2

CC1(O)SCCOC1=O  0.0
CC(=O)C(=O)OCCS  3.7
C=CSC(C)(O)C(=O)O  4.1
C/C(O)=C(\O)OCC=S  40.3

CCC[N+](=C=C(C)[O-])CC  0.0
CCN1[C][C@@H](OC)[C@@H](C)C1  8.7
CCCN1[C]C(OC)CC1  9.6
CCCN(C#COC)CC  27.2
CC[N+]1(/[C-]=C/OC)CCC1  58.8

O=C1C[SiH2]OC(CBr)O1  0.0
O=C(C[SiH3])OC(=O)CBr  28.7
O=C(CBr)O/C(O)=C/[SiH3]  46.5

C=C(C)CC(=O)OC(=O)CC(C)=O  0.0
C=C(C)CC(=O)OC(=O)CCC=O  3.1
C=C(C)CC(=O)OC(=O)/C=C/CO  16.4
C=C(C)CC(=O)OC(=O)CC1CO1  27.2

CC(=O)CC(=O)OC(=O)CCF  0.0
O=C(CCF)OC(=O)CC1CO1  27.4
O=C(CC1CO1)O/C(O)=C\CF  43.7